Isomers by computed energy, kcal/mol (gas phase, no zero-point energy; best shapes found; ±0.6 kcal/mol)

CCC1=CC(C)CCC1=O  0
CC1CCC(=O)C2(CC2)C1  10
C/C=C1/[C@@H]2[C@@H](C)CC[C@]12O  39

---

CC1CCCC(=S)O1  0
OC1CCCC(=S)C1  0
C=CCCCC(=O)S  8
CCCC1CC(=S)O1  14
S[C@@]12CCC[C@@H](C1)O2  16
C=C(S)CCCC=O  16